Calculated reactions, lowest barriers found (gas phase, no zero-point energy; products apart; closed-shell steps only; machine-learned potential)

C/C(=C(/N)ON)N1CC1
* CC/N=C(\C)C(=N)ON, energy change -32 ± 1 kcal/mol, Ea = 45 ± 1 kcal/mol
* CC1=NCCC1(N)ON, energy change -40 ± 1 kcal/mol, Ea = 48 ± 2 kcal/mol


C[C@@H]1O[C@@H](C)C1=CCN
* C=CC1=C(C)OC1C.N, energy change 9 ± 1 kcal/mol, Ea = 60 ± 1 kcal/mol
* C[C@@H]1O[C@@H](C)C1[C@@H]1CN1, energy change 9 ± 1 kcal/mol, Ea = 80 ± 1 kcal/mol
* C.CC1OC=C1/C=C\N, energy change 16 ± 1 kcal/mol, Ea = 83 ± 1 kcal/mol


FOC1CCOC1
* FC1CCOCO1, energy change -81 ± 1 kcal/mol, Ea = 37 ± 1 kcal/mol
* F.O=C1CCOC1, energy change -75 ± 1 kcal/mol, Ea = 43 ± 2 kcal/mol
* O=CCCOCF, energy change -72 ± 1 kcal/mol, Ea = 45 ± 2 kcal/mol


CNCCC[BH2-]C(=C=[NH+]C)OC
* CN[C]C(BCCCNC)OC, energy change -7 ± 1 kcal/mol, Ea = 8 ± 1 kcal/mol
* C=NC.CC[BH2-]C(=C=[NH+]C)OC, energy change 20 ± 1 kcal/mol, Ea = 87 ± 2 kcal/mol